Isomers, calculated energies in kcal/mol (gas phase, no zero-point energy; best shapes found; from a machine-learned potential)

isomer,energy
N=C1O[C@@H](Br)CC[C@H]1S,0.0
[NH2+]=C1O[C@@H](Br)CC[C@H]1[S-],16.5 ± 0.6
N=COC(Br)CCC=S,20.4 ± 0.6
N#COC(Br)CCCS,22.9 ± 0.6

isomer,energy
CN1COC(=O)S1,0.0
CN(C=O)SC=O,1.3 ± 0.5
C/N=C/OC(=O)S,3.0 ± 0.5
C=NCOC(O)=S,9.2 ± 0.5

isomer,energy
O=C1NCCC(=S)S1,0.0
NC1CC(=S)SC1=O,6.4 ± 0.6
OC1=NCCC(=S)S1,11.4 ± 0.6
NC1(O)C=CC(=S)S1,15.8 ± 0.6
O[C@@]12N[C@@H]1CC(=S)S2,34.2 ± 0.6
O[C@@]12N[C@@H]1C=C(S)S2,40.7 ± 0.6
O=C1NC1CC(=S)S,47.0 ± 0.6
OC1=NC1CC(=S)S,54.9 ± 0.6
C=C(S)SC1(O)C=N1,71.2 ± 0.6

isomer,energy
C[C@@H]1C=C[C@@](C)(F)C1,0.0
C/C=C(\F)C=C(C)C,15.0 ± 0.6
CC=C=CC(C)(C)F,27.2 ± 0.6

isomer,energy
C=CCCC(=O)OC,0.0
C=C1CCC(OC)O1,11.7 ± 0.3
CO/C=C/CC(C)=O,15.8 ± 0.3
C=C(CCC=O)OC,18.2 ± 0.3
C=C=CCC(O)OC,38.3 ± 0.3
C#CCCC(O)OC,38.5 ± 0.3

isomer,energy
C[C@@H]1CP(O)[C@@H](C)C1(C)C,0.0
CC(C)C(C)(C)C(C)P=O,20.1 ± 0.7
C=CC(C)(C)C(C)CPO,27.5 ± 0.7

isomer,energy
C=C/C(C)=C\N=O,0.0
C=C=CC/C=N/O,5.4 ± 0.5
CC1=CCC1N=O,12.3 ± 0.5
C[C@@]12C=C[C@@H]1N2O,33.0 ± 0.5

isomer,energy
C[C@@H]1NN[C@@H](S)N1,0.0
C/C=N/NC(N)S,3.8 ± 0.5
CC(/N=C/S)NN,6.6 ± 0.5
C/C=N\C(S)NN,12.3 ± 0.5
C[C@@H]1N[NH2+][C@@H]([S-])N1,19.7 ± 0.5

isomer,energy
C/C(=N\OSF)C(N)F,0.0
C/C(=N/OSF)C(N)F,1.1 ± 0.6
C[C@@]1(NOSF)N[C@H]1F,26.6 ± 0.6

isomer,energy
N=CC#CC(=N)N,0.0
N=C=C=CC(=N)N,2.9 ± 0.5
N=C=C=C=C(N)N,22.0 ± 0.5
[NH-]C1=C=C1C(N)=[NH2+],49.0 ± 0.6
N=C=C=C=C([NH-])[NH3+],63.9 ± 0.5